Easiest reactions found, calculated (electronic energies, gas phase; products apart; ±0.6 kcal/mol)

Reactions of N=C=CC(N)(F)CF

| product | barrier (kcal/mol) | reaction energy (kcal/mol) |
|---|---|---|
| F.N=C=CC(=N)CF | 36.1 | 12.7 |
| F.N#C/C=C(/N)CF | 36.4 | -13.3 |
| N.N#C/C=C(/F)CF | 39.0 | 0.8 |
| F.N=C=C=C(N)CF | 42.4 | 23.9 |
| C#CN.N=C(F)CF | 58.1 | 34.4 |
| N#CCC(N)(F)CF | 67.7 | -25.6 |
| C=C=N.N=C(F)CF | 80.9 | 20.3 |


Reactions of C=NOC1NCC1=C

| product | barrier (kcal/mol) | reaction energy (kcal/mol) |
|---|---|---|
| O=NCCC1=CNC1 | 37.8 | 10.8 |
| C=C1C=NC1.CN=O | 47.6 | 28.0 |
| CN1CC2=CNC2O1 | 56.3 | 14.0 |
| C=NO[C@H]1N2C[C@]12C | 81.8 | 13.4 |


Reactions of C=C(N)N(C)C#COC#N

| product | barrier (kcal/mol) | reaction energy (kcal/mol) |
|---|---|---|
| C[N+]1=C(N)CC(OC#N)=[C-]1 | 22.0 | -17.7 |
| C=C1NC(OC#N)[C]N1C | 44.7 | -26.0 |
| CC(=N)N(C)C#COC#N | 58.0 | -8.2 |


Reactions of CCCC(C)=C=NOC

| product | barrier (kcal/mol) | reaction energy (kcal/mol) |
|---|---|---|
| C=O.CCCC(C)C#N | 18.6 | -47.0 |